Calculated reaction path (gas phase, electronic energies; from a machine-learned potential, ±1.2 kJ/mol)

C=CC1C=C(C)C1 → C=C/C=C/C(=C)C (ring opening)

Start (Å)
C 2.364 1.170 0.254
C 2.015 -0.085 0.539
C 0.625 -0.528 0.851
C -0.492 0.490 0.771
C -1.139 -0.139 -0.221
C -2.392 0.107 -0.979
C -0.128 -1.261 -0.320
H 1.631 1.966 0.248
H 3.386 1.430 0.019
H 2.775 -0.859 0.533
H 0.620 -1.123 1.768
H -0.692 1.396 1.328
H -3.074 -0.739 -0.883
H -2.182 0.230 -2.043
H -2.899 1.001 -0.622
H -0.503 -2.257 -0.076
H 0.438 -1.303 -1.250

Saddle point (Å), 126 kJ/mol above the start
C 2.581 1.145 0.289
C 2.146 0.018 0.874
C 0.757 -0.403 0.821
C -0.328 0.495 0.516
C -1.152 -0.191 -0.329
C -2.605 0.005 -0.618
C -0.342 -1.261 -0.836
H 1.904 1.768 -0.281
H 3.612 1.460 0.365
H 2.850 -0.616 1.399
H 0.501 -1.313 1.343
H -0.412 1.514 0.879
H -3.166 -0.890 -0.342
H -2.784 0.183 -1.677
H -3.007 0.842 -0.051
H -0.755 -2.246 -1.042
H 0.549 -1.013 -1.393

Product (Å), -36 kJ/mol from the start
C 2.541 1.771 0.378
C 2.222 0.618 0.975
C 1.119 -0.257 0.577
C -0.024 0.167 0.015
C -1.122 -0.703 -0.426
C -2.501 -0.113 -0.334
C -0.913 -1.937 -0.899
H 2.004 2.125 -0.492
H 3.356 2.379 0.742
H 2.825 0.282 1.810
H 1.234 -1.315 0.788
H -0.185 1.236 -0.088
H -3.252 -0.806 -0.704
H -2.560 0.806 -0.918
H -2.743 0.146 0.698
H -1.739 -2.567 -1.197
H 0.087 -2.335 -1.008

Bond lengths, start to saddle to product (Å; atoms in order): C3-C7 1.57, 2.17, 3.02